Calculated reactions, lowest barriers found (gas phase, electronic energies; products apart; from a machine-learned potential, ±3 kJ/mol)

reaction, barrier, reaction energy (kJ/mol)
CS(=O)C(Br)CC(F)(F)F>>CSO.FC(F)(F)/C=C/Br  150  93
CS(=O)C(Br)CC(F)(F)F>>C[S+](O)[C-](Br)CC(F)(F)F  207  103
CS(=O)C(Br)CC(F)(F)F>>[CH2-][S+](O)C(Br)CC(F)(F)F  216  128
CS(=O)C(Br)CC(F)(F)F>>Br.CS(=O)/C=C/C(F)(F)F  240  90
CS(=O)C(Br)CC(F)(F)F>>C[S+]([CH-]CC(F)(F)F)OBr  252  225
CS(=O)C(Br)CC(F)(F)F>>CC(CC(F)(F)F)S(=O)Br  276  -56
CS(=O)C(Br)CC(F)(F)F>>CS(=O)C(Br)C=C(F)F.F  332  129